[1,3] hydrogen shift, calculated (electronic energies, gas phase; closed-shell steps only; machine-learned potential, ±0.6 kcal/mol)

(reaction energy, barrier; kcal/mol)
- [BH3-][O+]=C=NC[Si](C)(C)C → BO/C=N/C[Si](C)(C)C: -30, 14
- CC(O)=C=C(F)CON → CC(=O)/C=C(\F)CON: -26, 40
- CB[C@@H](C)/N=N/[C@@](C)(N)F → CB/C(C)=N\NC(C)(N)F: -6, 42
- C=C=C=CSC(=C)S → C=C=C=CSC(C)=S: -12, 48
- CCC1(C)CN=C(N)O1 → CCC1(C)CNC(=N)O1: +3, 56
- CC1=C/C(=N/C[SiH3])CC1F → CC1=C/C(=[NH+]/C[SiH2-])CC1F: +41, 56
- CO/C(C(C)=O)=C(/N)F → C=C(O)/C(OC)=C(\N)F: +18, 67
- C=C(N)C(=N)C(C)C(F)F → CC(=N)C(=N)C(C)C(F)F: -1, 70
- C=C/C(Cl)=C/NP → C=CC(Cl)/C=N/P: +9, 73
- C=C1C=C(N)C(Cl)C1 → C=C1CC(=N)C(Cl)C1: +7, 77